Calculated reactions (electronic energies, gas phase; products apart; from a machine-learned potential, ±3 kJ/mol)

CN=[C:1]=C(Cl)[C:2](=O)[SH:3]>>C/N=[C:1](/C(Cl)=[C:2]=O)[SH:3]
broken C2–S3; formed C1–S3
Ea = 68 kJ/mol, ΔE 12 kJ/mol

CN=C=C(Cl)C(=[O:1])[SH:2]>>CN=C=C(Cl)C([OH:1])=[S:2]
broken S2–H3; formed O1–H3
Ea = 125 kJ/mol, ΔE 4 kJ/mol

C[N:1]=C=[C:2](Cl)C(=O)[SH:3]>>C[NH:1][C][C:2]1(Cl)C(=O)[S:3]1
broken S3–H4; formed N1–H4, C2–S3
Ea = 152 kJ/mol, ΔE 123 kJ/mol

SC(C(Cl)=[C:2]=N[CH3:1])=[O:3]>>S/C(=C(\Cl)[C:2]1=N[CH2:1]1)[OH:3]
broken C1–H4; formed C1–C2, O3–H4
Ea = 209 kJ/mol, ΔE 75 kJ/mol

CO[C:1]#C[S:2][CH:3](C)N=[C:4]=O>>CO[C:1](=C=[S:2])[C:4](=O)/N=[CH:3]\C
broken S2–C3; formed C1–C4
Ea = 121 kJ/mol, ΔE -20 kJ/mol

CO[C:1]#C[S:2][CH:3](C)N=[C:4]=O>>CO[C:1](=C=[S:2])[C:4](=O)/N=[CH:3]/C
broken S2–C3; formed C1–C4
Ea = 125 kJ/mol, ΔE -28 kJ/mol

CO[C:1]#C[S:2][CH:3](N=C=O)[CH3:4]>>CO[CH:1]=C=[S:2].O=C=N[CH:3]=[CH2:4]
broken S2–C3, C4–H5; formed C1–H5
Ea = 193 kJ/mol, ΔE 50 kJ/mol

CO[C:1]#[C:2]S[CH:3](C)N=[C:4]=O>>CO/[CH:1]=[C:2]1/S[C:3](C)=N[C:4]1=O
broken C3–H5; formed C1–H5, C2–C4
Ea = 238 kJ/mol, ΔE -163 kJ/mol

COC#CS[CH:1]([CH3:2])[N:3]=C=[O:4]>>C(#[N:3])[OH:4].COC#CS[CH:1]=[CH2:2]
broken C1–N3, C2–H5; formed O4–H5
Ea = 241 kJ/mol, ΔE 189 kJ/mol

COC#CS[CH:1]([CH3:2])[N:3]=C=O>>COC#CS[CH:1]=[CH2:2].O=C=[NH:3]
broken C1–N3, C2–H4; formed N3–H4
Ea = 255 kJ/mol, ΔE 86 kJ/mol

CC#C[C:1]#C[N:2]1C[CH:3]1[CH2:4]N>>CC#C[CH:1]=C=[N:2]C/[CH:3]=[CH:4]\N
broken N2–C3, C4–H5; formed C1–H5
Ea = 130 kJ/mol, ΔE -107 kJ/mol

CC#C[C:1]#C[N:2]1C[CH:3]1[CH2:4]N>>CC#C[CH:1]=C=[N:2]C/[CH:3]=[CH:4]/N
broken N2–C3, C4–H5; formed C1–H5
Ea = 140 kJ/mol, ΔE -100 kJ/mol

CC#CC#CN1[CH2:1][CH:2]1CN>>CC#CC#C[N+](=[CH2:1])[CH-:2]CN
broken C1–C2
Ea = 222 kJ/mol, ΔE 126 kJ/mol

C[C:1]#C[C:2]#CN1CC1CN>>C[C:1]1=C=[C:2]1[C]N1CC1CN
formed C1–C2
Ea = 231 kJ/mol, ΔE 219 kJ/mol

CC#CC#C[N:1]1C(CN)[CH2:2]1>>CC#CC#C[NH+:1]1C(CN)[CH-:2]1
broken C2–H3; formed N1–H3
Ea = 299 kJ/mol, ΔE 240 kJ/mol

CC#C[C:1]#CN1CC1C[NH2:2]>>CC#C[C@@H:1]1[C]N2C[C@H]2C[NH:2]1
broken N2–H3; formed C1–N2, C1–H3
Ea = 367 kJ/mol, ΔE 110 kJ/mol

C[C:3](C)([C:2](=C=[CH2:1])CN)[SH:4]>>C[C:3](C)=[S:4].NC[C:2]#C[CH3:1]
broken C2–C3, S4–H5; formed C1–H5
Ea = 187 kJ/mol, ΔE 73 kJ/mol

CC(C)(S)[C:2](=C=[CH2:1])[CH2:3][NH2:4]>>CC(C)(S)[C:2]#C[CH3:1].[CH2:3]=[NH:4]
broken C2–C3, N4–H5; formed C1–H5
Ea = 204 kJ/mol, ΔE 88 kJ/mol

CC(C)(S)C(=C=[CH2:1])[CH2:2][NH2:3]>>CC(C)(S)C(C#[CH:1])=[CH2:2].[NH3:3]
broken C1–H4, C2–N3; formed N3–H4
Ea = 231 kJ/mol, ΔE 57 kJ/mol

C=C=C(CN)[C:1](C)([CH3:2])[SH:3]>>C=C=C(CN)[C:1](C)=[CH2:2].[SH2:3]
broken C1–S3, C2–H4; formed S3–H4
Ea = 242 kJ/mol, ΔE 77 kJ/mol

C=C=[C:1](C(C)(C)S)[CH2:2][NH2:3]>>C=C=[CH:1]C(C)(C)S.[CH2:2]=[NH:3]
broken C1–C2, N3–H4; formed C1–H4
Ea = 313 kJ/mol, ΔE 93 kJ/mol

C=C=[C:1](CN)[C:2](C)(C)[SH:3]>>C=C=[CH:1]CN.C[C:2](C)=[S:3]
broken C1–C2, S3–H4; formed C1–H4
Ea = 316 kJ/mol, ΔE 83 kJ/mol